[1,3] hydrogen shift, calculated reaction energy and barrier (gas phase, electronic energies; closed-shell steps only; machine-learned potential)

reaction energy, barrier in kcal/mol
C[C@@]12S[C@@H]1OCC2=O | C[C@@]12S[C@@H]1OC=C2O | 13 ± 1 | 83 ± 1
NC(=O)OC(=O)CF | NC(=O)O/C(O)=C\F | 18 ± 1 | 76 ± 1
COC(=O)CN=C=O | CO/C(O)=C\N=C=O | 27 ± 1 | 73 ± 1
CC/C(=N\CBr)C(=N)O | CC/C(=N\CBr)C(N)=O | -14 ± 1 | 37 ± 1
OC(F)=C1CCCCC1 | O=C(F)C1CCCCC1 | -24 ± 1 | 58 ± 1
O=C=NCC=O | O=C=N/C=C/O | 8 ± 1 | 69 ± 1
CC(=O)NCN=C=O | C=C(O)NCN=C=O | 24 ± 1 | 70 ± 1
C=C(N)C=C=C(C)C | C=C(C)/C=C\C(=C)N | -6 ± 1 | 71 ± 1
CCC/C(C#N)=C(\O)CF | CCCC(C#N)C(=O)CF | -2 ± 1 | 65 ± 1
B/C(C)=C/OCCC | [BH2-]=C(C)C/[O+]=C/CC | 65 ± 2 | 78 ± 2